[R]CCl with methyl vinyl ether (addition): computed barriers for 5 substituents R (gas phase, electronic energies; relative to separate molecules; closed-shell steps only; lowest routes found)

R = isopropenyl: C=C(C)CCl.C=COC → C=C(C)[C@@H](Cl)[C@H](C)OC

barrier, kcal/mol
C=COC.CP(C)CCl → CO[C@@H](C)[C@H](Cl)P(C)C: 75.0 ± 0.6
C=C(C)CCl.C=COC → C=C(C)[C@@H](Cl)[C@H](C)OC: 76.7 ± 2.1
C=COC.OB(O)CCl → CO[C@@H](C)[C@H](Cl)B(O)O: 79.6 ± 0.6
C=COC.CCl → COC(C)CCl: 85.8 ± 0.4
C=COC.COCCCl → COC[C@@H](Cl)[C@H](C)OC: 82.3 ± 0.6